Calculated start, saddle point and product (gas phase, electronic energies; from a machine-learned potential, ±0.7 kcal/mol)

NOC(Cl)/N=C\C(=O)O → N=O.O=C(O)C/N=C/Cl

14
reactant, positions in Å
N 1.3 0.9 -1.1
O 0.3 1.9 -0.9
C -0.5 1.4 0.1
Cl -1.6 2.8 0.5
N -1.4 0.4 -0.5
C -1.2 -0.8 -0.1
C -0.2 -1.3 0.9
O 0.1 -0.8 2.0
O 0.3 -2.5 0.5
H 1.3 0.6 -2.1
H 2.2 1.4 -1.0
H 0.0 1.2 1.0
H -1.7 -1.6 -0.6
H 0.9 -2.8 1.2

14
transition state, 44.1 kcal/mol above the reactant
N 1.0 0.8 -1.6
O 0.8 1.9 -0.9
C -1.1 1.4 0.5
Cl -2.2 2.7 0.4
N -1.3 0.3 -0.2
C -0.4 -0.7 -0.3
C 0.4 -1.1 0.9
O 0.5 -0.5 1.9
O 0.9 -2.3 0.7
H 0.4 0.8 -2.4
H 0.7 -0.2 -1.0
H -0.3 1.5 1.2
H -0.8 -1.5 -0.9
H 1.4 -2.5 1.5

14
product, 18.6 kcal/mol relative to the reactant
N 0.9 1.5 -2.4
O 1.2 2.3 -1.6
C -1.0 1.2 0.5
Cl -2.2 2.5 0.7
N -1.4 0.1 -0.0
C -0.3 -0.9 -0.1
C 0.2 -1.3 1.2
O 0.0 -0.8 2.3
O 0.8 -2.5 1.1
H 0.7 2.0 -3.3
H 0.6 -0.5 -0.7
H -0.1 1.5 0.9
H -0.7 -1.7 -0.7
H 1.1 -2.8 2.0

Bond lengths, start to saddle to product (Å; atoms in order): N1–H11 1.01, 1.20, 2.65; O2–C3 1.40, 2.37, 3.19; C6–H11 4.10, 1.43, 1.09


C/C=N\C=C(\CCC)SN → CCCC(=S)/C=N\C(C)N ([1,5] shift of a group)

24
reactant, positions in Å
C 0.8 0.1 -3.0
C 2.1 0.0 -2.3
N 2.4 -0.4 -1.2
C 1.3 -0.9 -0.4
C 0.8 -0.3 0.7
C -0.2 -0.9 1.6
C -1.6 -0.3 1.3
C -2.7 -0.9 2.3
S 1.3 1.4 1.1
N 1.0 2.2 -0.4
H 0.8 -0.5 -3.9
H 0.0 -0.2 -2.4
H 0.7 1.2 -3.3
H 3.0 0.3 -2.9
H 1.0 -1.9 -0.6
H -0.2 -2.0 1.4
H 0.0 -0.7 2.6
H -1.6 0.8 1.4
H -1.9 -0.6 0.3
H -3.7 -0.5 2.1
H -2.4 -0.6 3.3
H -2.7 -2.0 2.3
H 0.3 3.0 -0.2
H 1.8 2.6 -0.7

24
transition state, 30.2 kcal/mol above the reactant
C 0.6 0.5 -2.8
C 1.8 0.5 -1.9
N 2.2 -0.7 -1.3
C 1.4 -1.2 -0.4
C 0.9 -0.5 0.7
C -0.2 -0.9 1.6
C -1.6 -0.3 1.3
C -2.6 -0.8 2.2
S 1.6 1.1 0.9
N 1.4 1.8 -0.7
H 0.8 -0.1 -3.6
H -0.3 0.1 -2.2
H 0.4 1.5 -3.2
H 2.7 1.0 -2.4
H 1.2 -2.3 -0.4
H -0.2 -2.0 1.6
H 0.0 -0.6 2.7
H -1.5 0.8 1.3
H -1.8 -0.6 0.3
H -3.6 -0.4 2.0
H -2.4 -0.5 3.3
H -2.7 -1.9 2.2
H 0.4 2.0 -0.9
H 2.0 2.6 -0.8

24
product, -5.3 kcal/mol relative to the reactant
C 0.6 0.5 -3.1
C 1.3 0.6 -1.8
N 1.5 -0.8 -1.3
C 1.4 -1.1 -0.1
C 1.2 -0.3 1.1
C -0.0 -0.7 1.9
C -1.3 -0.3 1.2
C -2.5 -0.7 2.0
S 2.4 0.6 1.7
N 0.6 1.5 -0.9
H 1.1 -0.2 -3.8
H -0.4 0.2 -2.9
H 0.5 1.5 -3.6
H 2.4 0.9 -2.0
H 1.5 -2.2 0.1
H -0.0 -1.8 2.0
H 0.0 -0.2 2.9
H -1.3 0.8 1.1
H -1.3 -0.7 0.2
H -3.5 -0.4 1.5
H -2.5 -0.3 3.0
H -2.6 -1.8 2.1
H 0.1 2.2 -1.4
H 1.2 1.9 -0.3

Bond lengths, start to saddle to product (Å; atoms in order): S9–N10 1.72, 1.81, 3.27; C2–N10 3.19, 1.74, 1.46


N[C@]1(Br)CN[C@H](O)O1 → NC(=O)C/[NH+]=C\O.[Br-] (loss of bromide)

15
reactant, positions in Å
N 1.1 1.5 1.1
C 0.1 0.8 0.5
Br -1.7 1.8 0.7
C -0.2 -0.7 1.0
N -0.9 -1.2 -0.2
C -0.2 -0.6 -1.3
O 0.9 -1.4 -1.7
O 0.3 0.6 -0.9
H 0.9 1.7 2.1
H 1.4 2.3 0.6
H -0.8 -0.7 1.8
H 0.7 -1.2 1.1
H -1.8 -0.9 -0.2
H -0.9 -0.5 -2.2
H 1.5 -0.9 -2.2

15
transition state, 6.2 kcal/mol above the reactant
N 1.0 1.6 1.2
C 0.5 0.7 0.4
Br -2.4 1.4 0.7
C -0.0 -0.6 0.9
N -0.9 -1.1 -0.2
C -0.2 -0.8 -1.4
O 0.9 -1.6 -1.6
O 0.6 0.8 -0.9
H 0.7 1.6 2.1
H 1.3 2.5 0.8
H -0.6 -0.5 1.8
H 0.8 -1.3 1.1
H -1.7 -0.5 -0.1
H -0.8 -0.4 -2.2
H 1.3 -1.3 -2.4

15
product, -9.9 kcal/mol relative to the reactant
N 0.5 1.9 0.5
C 1.4 1.0 0.6
Br -2.8 1.0 0.9
C 0.9 -0.5 0.6
N -0.5 -0.6 0.1
C -0.8 -1.2 -1.0
O 0.1 -1.8 -1.8
O 2.6 1.1 0.6
H -0.5 1.8 0.7
H 0.8 2.9 0.6
H 0.8 -0.8 1.6
H 1.6 -1.1 0.1
H -1.3 -0.1 0.5
H -1.9 -1.1 -1.3
H -0.3 -2.2 -2.6

Changing bonds at start, saddle and product (Å; atoms numbered as listed): C2–Br3 2.12, 3.09, 4.24; C6–O8 1.45, 1.87, 4.41